Isomers, calculated energies in kJ/mol (electronic energies, gas phase; best shapes found)

CC1=NC(C)CC(=O)N1C < CC1=[N+](C)C([O-])=CC(C)N1 < C/N=C(C)/N=C\CC(C)=O < C/N=C(C)/N=C(/C)CC=O < C=C([O-])/[N+](C)=C(C)\N=C\C
0, 135 ± 3, 146 ± 3, 150 ± 3, 252 ± 3

NC(=O)/C(=C\O)CO < NC(=O)C(C=O)CO < N/C(O)=C(/C=O)CO < [NH3+]C(=O)/C(=C/[O-])CO
0, 13 ± 2, 23 ± 2, 145 ± 2

NC1(S)C=NSC1 < N=C1CSNC1S < NC1(CS)N=C1S < N[C@@]12CSN1[C@H]2S < C=C(N)C(S)N=S < [NH3+][C-]1CSN1C=S
0, 24 ± 2, 100 ± 2, 142 ± 2, 144 ± 9, 263 ± 2

O=C(F)c1ccnc(Br)c1 < C=C/N=C(/Br)C#CC(=O)F < O=C(F)C1=C=C(Br)N=CC1 < F[C@@]12O[C@H]3CC1=C2C(Br)=N3
0, 299 ± 3, 310 ± 3, 456 ± 3

C=C1C(=O)SC=C(C)C1(F)Cl < CC1=CS[C@@]2(CC2=O)[C@@]1(F)Cl < CC1=C(F)[C@]2(CC2=O)S[C@@H]1Cl < CC1=CS[C@@]2(C=C2O)[C@@]1(F)Cl
0, 123 ± 3, 135 ± 3, 181 ± 3

C=C/C(ON)=C(\C)F < C=C1[C@@H](ON)[C@@]1(C)F < CC1(F)C=C1C[NH2+][O-]
0, 99 ± 2, 173 ± 2